Calculated reactions, lowest barriers found (electronic energies, gas phase; products apart; closed-shell steps only; machine-learned potential)

{
  "reactant": "N=C(N)NOC=O",
  "reactions_kcal_mol": [
    {
      "product": "N=C([NH3+])[N-]OC=O",
      "reaction_energy": 30.3,
      "barrier": 48.4,
      "error": 0.5,
      "type": "[1,3] hydrogen shift"
    },
    {
      "product": "N=C(N)N.O=C=O",
      "reaction_energy": -57.7,
      "barrier": 48.6,
      "error": 0.8,
      "type": "loss of carbon dioxide"
    },
    {
      "product": "N=C1NOC(O)N1",
      "reaction_energy": 6.5,
      "barrier": 53.1,
      "error": 0.5
    }
  ]
}

---

{
  "reactant": "CC(C)(F)O/N=C(/N)NS",
  "reactions_kcal_mol": [
    {
      "product": "CC(C)(F)O/N=C(/[NH3+])[N-]S",
      "reaction_energy": 35.3,
      "barrier": 48.8,
      "error": 0.7,
      "type": "[1,3] hydrogen shift"
    },
    {
      "product": "CC(C)(F)O/N=C(/[NH-])[NH2+]S",
      "reaction_energy": 35.7,
      "barrier": 49.6,
      "error": 0.7,
      "type": "[1,3] hydrogen shift"
    },
    {
      "product": "CC(C)F.N/C(N=O)=N\\S",
      "reaction_energy": 28.9,
      "barrier": 72.0,
      "error": 2.1
    }
  ]
}

---

{
  "reactant": "CC(F)/C(Cl)=C\\O",
  "reactions_kcal_mol": [
    {
      "product": "C/C=C(\\Cl)C=O.F",
      "reaction_energy": 2.9,
      "barrier": 27.4,
      "error": 0.5,
      "type": "loss of hydrogen fluoride"
    },
    {
      "product": "C=C/C(Cl)=C\\O.F",
      "reaction_energy": 13.9,
      "barrier": 60.6,
      "error": 0.5,
      "type": "loss of hydrogen fluoride"
    },
    {
      "product": "C[C@@H](F)[C@@H](Cl)C=O",
      "reaction_energy": -5.8,
      "barrier": 63.4,
      "error": 0.5,
      "type": "[1,3] hydrogen shift"
    },
    {
      "product": "C/C=C(/Cl)C(O)F",
      "reaction_energy": -3.2,
      "barrier": 63.6,
      "error": 0.5,
      "type": "[1,3] shift of a group"
    },
    {
      "product": "C/C(F)=C(/Cl)C=O.[H][H]",
      "reaction_energy": 28.1,
      "barrier": 65.1,
      "error": 0.5,
      "type": "loss of hydrogen"
    },
    {
      "product": "C.O=C/C(Cl)=C/F",
      "reaction_energy": 17.3,
      "barrier": 71.4,
      "error": 0.5,
      "type": "loss of methane"
    }
  ]
}

---

{
  "reactant": "C=CNC(C)(N)CC",
  "reactions_kcal_mol": [
    {
      "product": "CC=N.CCC(C)=N",
      "reaction_energy": 10.3,
      "barrier": 42.8,
      "error": 0.6
    },
    {
      "product": "C=C[N-]C(C)([NH3+])CC",
      "reaction_energy": 44.3,
      "barrier": 51.0,
      "error": 0.6,
      "type": "[1,3] hydrogen shift"
    },
    {
      "product": "C=C(N)CC.CC=N",
      "reaction_energy": 14.6,
      "barrier": 51.4,
      "error": 0.6
    },
    {
      "product": "C=CN.CCC(C)=N",
      "reaction_energy": 13.3,
      "barrier": 59.5,
      "error": 0.6
    },
    {
      "product": "C=C(N)CC.C=CN",
      "reaction_energy": 17.6,
      "barrier": 60.8,
      "error": 0.6
    },
    {
      "product": "CC[C@]1(C)N[C@@H](C)N1",
      "reaction_energy": 6.3,
      "barrier": 75.1,
      "error": 0.6
    },
    {
      "product": "C=CNC(C)=N.CC",
      "reaction_energy": 7.0,
      "barrier": 92.5,
      "error": 0.6,
      "type": "loss of ethane"
    },
    {
      "product": "C[C@@H]1N[C@](C)(N)[C@H]1C",
      "reaction_energy": -1.2,
      "barrier": 98.4,
      "error": 0.6
    }
  ]
}